Easiest reactions found, calculated (gas phase, no zero-point energy; reactants and products apart; closed-shell steps only)

From CON(C)PC1CO1

| product | barrier (kcal/mol) | reaction energy (kcal/mol) | kind |
|---|---|---|---|
| CN=[PH](OC)C1CO1 | 47.6 ± 2.1 | -42.4 ± 0.6 | [1,2] shift of a group |
| C/N=P\C1CO1.CO | 48.3 ± 0.6 | -16.7 ± 0.6 | loss of methanol |
| C/N=P/C1CO1.CO | 49.2 ± 0.6 | -16.7 ± 0.6 | loss of methanol |
| CON(C)/P=C/CO | 49.6 ± 0.6 | -15.3 ± 0.6 |  |
| C=NPC1CO1.CO | 57.0 ± 0.6 | -16.1 ± 0.6 | loss of methanol |

* * *

From NN.SC1=CCC1

| product | barrier (kcal/mol) | reaction energy (kcal/mol) | kind |
|---|---|---|---|
| NN[C@@H]1CC[C@H]1S | 45.4 ± 0.5 | -24.7 ± 0.5 | addition |
| NNC1(S)CCC1 | 49.6 ± 0.5 | -26.8 ± 0.5 | addition |